[1,3] hydrogen shift: 15 computed examples (electronic energies, gas phase; closed-shell steps only)

(barrier, reaction energy; kcal/mol)
- C[C@H](Cl)[C@](C)(N)CS → C[C-](Cl)C(C)([NH3+])CS: 68 ± 1, +63 ± 1
- NC1=CPCC1 → N=C1CCPC1: 68 ± 1, +1 ± 1
- CC(=O)OCCC(N)=O → CC(=O)OC/C=C(\N)O: 69 ± 1, +22 ± 1
- C=C(O)C(=C)CCO → C=C(CCO)C(C)=O: 58 ± 1, -10 ± 1
- CC(=O)NCCOC(C)=O → CC(=O)OCC/N=C(\C)O: 47 ± 1, +14 ± 1
- O=C1CCC(S)C1=O → O=C1CCC(S)=C1O: 75 ± 1, -10 ± 1
- S=C1NCSN1 → SC1=NSCN1: 37 ± 1, +6 ± 1
- CC(=O)OCCc1cccs1 → C=C(O)OCCc1cccs1: 75 ± 1, +26 ± 1
- C=C(C)NC(C)=N → CC(=N)N=C(C)C: 65 ± 1, -2 ± 1
- C=C1C=CC(=[NH2+])C=C1 → CC1=C=CC(=[NH2+])C=C1: 87 ± 1, +57 ± 2
- C=C(S)N(C)SC → CSN(C)C(C)=S: 43 ± 1, -17 ± 1
- CC(=O)C#C/C=N\O → C=C(O)C#C/C=N\O: 69 ± 1, +9 ± 1
- CCOC(C)=O → C=C(O)OCC: 74 ± 1, +26 ± 1
- CC(C)CC(=S)Cl → CC(C)/C=C(/S)Cl: 61 ± 1, +7 ± 1
- CC(=O)NCCOC(C)=O → C=C(O)OCCNC(C)=O: 75 ± 1, +29 ± 1